Lowest calculated barriers found (gas phase, no zero-point energy; products in contact; ±3 kJ/mol)

# [O-]CCCC(Cl)C1CC1

| product | barrier (kJ/mol) | reaction energy (kJ/mol) |
|---|---|---|
| C1COC(C2CC2)C1.[Cl-] | 38 | -158 |
| OCCCC=C1CC1.[Cl-] | 44 | -70 |
| OCCC[C-](Cl)C1CC1 | 54 | +50 |
| OCC/C=C/C1CC1.[Cl-] | 67 | -114 |
| [CH2-][C@@H]1COCCC[C@H]1Cl | 181 | +87 |
| C1=C/CCOCCC/1.[Cl-] | 211 | -99 |